Calculated barriers (gas phase, no zero-point energy; relative to separate molecules; closed-shell steps only; ±0.7 kcal/mol)

{"reactant": "CC(N)(O)C(=O)C1=NCCC1", "reactions_kcal_mol": [{"product": "CC(=O)C(=O)C1=NCCC1.N", "barrier": 41.6, "type": "loss of ammonia"}, {"product": "CC(N)=O.O=C=C1CCCN1", "barrier": 48.9}, {"product": "CC(=N)C(=O)C1=NCCC1.O", "barrier": 58.9, "type": "loss of water"}, {"product": "CC(N)(O)/C(O)=C1/CCC=N1", "barrier": 90.2, "type": "[1,5] hydrogen shift"}]}

{"reactant": "CN(C)C[Si](C)(C)Cl.CO", "reactions_kcal_mol": [{"product": "C.CN(C)C[Si](C)(Cl)CO", "barrier": 85.0}, {"product": "CC.CN(C)C[Si](C)(O)Cl", "barrier": 93.6}]}

{"reactant": "CN(C)C.C[Si](C)(C)Cl", "reactions_kcal_mol": [{"product": "C.CN(C)C[Si](C)(C)Cl", "barrier": 81.6}, {"product": "C.[CH2-][Si](C)(Cl)[N+](C)(C)C", "barrier": 89.5}, {"product": "CC[Si](C)(C)Cl.CNC", "barrier": 95.4}, {"product": "CC.CN(C)[Si](C)(C)Cl", "barrier": 108.2}]}

{"reactant": "CO[C@@H]1OC(=O)[C@@H](C)S1", "reactions_kcal_mol": [{"product": "COC(=O)C(C)SC=O", "barrier": 50.2}, {"product": "COC(=O)SC(C)C=O", "barrier": 67.7}, {"product": "COC1OC(O)=C(C)S1", "barrier": 80.5, "type": "[1,3] hydrogen shift"}, {"product": "COC1OC(=O)CCS1", "barrier": 100.8}]}